Loss of hydrogen bromide, calculated barrier and reaction energy (electronic energies, gas phase; products apart; closed-shell steps only; from a machine-learned potential, ±3 kJ/mol)

barrier, reaction energy in kJ/mol
- C#CC[C@@](C)(Br)[C@@H](N)Cl → Br.C#C/C=C(\C)C(N)Cl: 234, 78
- C/C(Br)=C(/F)CO → Br.C=C=C(F)CO: 312, 146
- CC1=C(CBr)CCC=N1 → Br.C=C1CCC=NC1=C: 154, 90
- CCN(C(=N)Br)[SiH](C)O → Br.CCN(C#N)[SiH](C)O: 108, 61
- CC#CC(=O)Br → Br.C=C=C=C=O: 187, 132
- OC[C@@](F)(Br)[C@H](S)Br → Br.OCC(F)(Br)C=S: 170, 69